Calculated reactions, lowest barriers found (gas phase, electronic energies; relative to the pair in contact; products in contact; ±0.6 kcal/mol)

From O=C=NC[N+](=O)[O-].[Cl-]
→ O=C=NCCl.O=N[O-]: barrier 28.8 kcal/mol, ΔE 15.4 kcal/mol  (substitution at carbon)
→ N#C[O-].O=[N+]([O-])CCl: barrier 71.5 kcal/mol, ΔE 17.1 kcal/mol  (substitution at carbon)

From NC(=O)CN=C=O.[Cl-]
→ NC(=O)C/N=C(\[O-])Cl: barrier 23.4 kcal/mol, ΔE 19.0 kcal/mol  (addition)
→ N#C[O-].NC(=O)CCl: barrier 42.6 kcal/mol, ΔE 15.1 kcal/mol  (substitution at carbon)
→ N/C([O-])=N\CC(=O)Cl: barrier 51.0 kcal/mol, ΔE 45.7 kcal/mol